Easiest reactions found, calculated (electronic energies, gas phase; relative to separate molecules; ±0.8 kcal/mol)

Reactant: CNCCSC.NOC(N)=C=S
Product: CNC(CSC)S/C=C(\N)ON
Reaction energy: -42.4 kcal/mol
Barrier: 20.2 kcal/mol

Reactant: CNCCSC.NOC(N)=C=S
Product: CSCCN(C)S/C=C(\N)ON
Reaction energy: -32.7 kcal/mol
Barrier: 29.9 kcal/mol

Reactant: CNCCSC.NOC(N)=C=S
Product: CNCC(N)(ON)C(=S)CSC
Reaction energy: -39.1 kcal/mol
Barrier: 50.8 kcal/mol